Isomers by computed energy, kJ/mol (electronic energies, gas phase; best shapes found; ±2 kJ/mol)

isomer,energy
O=C1C[C@H](F)O[C@@H]1F,0
O=C(/C=C\O)C(F)F,12
O=C/C=C(\O)C(F)F,16
O=CCC(=O)C(F)F,37
C=C(OC=O)C(F)F,40
O=C(/C=C/O)C(F)F,42
C=COC(=O)C(F)F,45
O=C/C=C(/O)C(F)F,49
O=CCC(O)=C(F)F,92